Isomers, calculated energies in kcal/mol (gas phase, no zero-point energy; best shapes found; machine-learned potential, ±0.6 kcal/mol)

isomer,energy
N=NCC1=CCC1Cl,0.0
NN1C/C1=C\C=C\Cl,17.6
NN1C[C@]12C=C[C@H]2Cl,18.0
C=[N+](N)[C-]1C=CC1Cl,38.0

---

isomer,energy
CC(=C=CO)C(C)Br,0.0
C#C[C@](C)(O)[C@H](C)Br,2.3
C=C1O[C@]1(C)[C@H](C)Br,2.9
C[C@@H]1/C(=C\Br)[C@]1(C)O,8.5